Calculated reactions, lowest barriers found (gas phase, electronic energies; products apart, ions in contact; closed-shell steps only)

From C/C=C(/C)OC(Br)CC

| product | barrier (kcal/mol) | reaction energy (kcal/mol) | kind |
|---|---|---|---|
| Br.C/C=C\O/C(C)=C\C | 37 ± 1 | 23 ± 1 | loss of hydrogen bromide |
| C/C=C\Br.CCC(C)=O | 52 ± 1 | 7 ± 1 |  |
| CC[C@@H]1O[C@]1(C)[C@H](C)Br | 58 ± 1 | 5 ± 1 |  |
| C/C=C(/C)O.C/C=C/Br | 74 ± 1 | 18 ± 1 |  |
| C=C=CC.CCC(O)Br | 83 ± 1 | 32 ± 1 |  |

---

From CCNC(N=C=O)NC

| product | barrier (kcal/mol) | reaction energy (kcal/mol) | kind |
|---|---|---|---|
| CCN/C=[NH+]\C.N#C[O-] | 11 ± 1 | 8 ± 1 | dissociation |
| CC=N.CN/C=N/C=O | 50 ± 1 | 17 ± 1 |  |
| C=N.CCN/C=N/C=O | 51 ± 1 | 21 ± 1 |  |

---

From C[C@@H]1CC[C@@](O)(CN=O)[C@@H]1C

| product | barrier (kcal/mol) | reaction energy (kcal/mol) | kind |
|---|---|---|---|
| C=NO.C[C@@H]1CCC(=O)[C@@H]1C | 31 ± 1 | -4 ± 1 |  |
| C[C@@H]1CC=C(CN=O)[C@@H]1C.O | 69 ± 1 | 14 ± 1 | loss of water |
| C[C@@H]1CC[C@](C)(ON=O)[C@@H]1C | 77 ± 2 | 4 ± 1 |  |
| CCC(C)CCC(=O)CN=O | 85 ± 1 | 8 ± 1 |  |
| CC[C@@H](C)[C@@H](C)C(=O)CN=O | 86 ± 1 | 7 ± 1 |  |
| CC[C@@H](C)[C@@H](C)/C(O)=C\N=O | 89 ± 1 | 8 ± 1 |  |

---

From CC/C(Br)=C/OC

| product | barrier (kcal/mol) | reaction energy (kcal/mol) | kind |
|---|---|---|---|
| Br.CC=C=COC | 72 ± 1 | 32 ± 1 | loss of hydrogen bromide |
| CCC(C)(Br)C=O | 79 ± 1 | -22 ± 1 | [1,3] shift of a group |
| C/C=C\C(Br)OC | 80 ± 1 | -2 ± 1 |  |

---

From COC[O+](C[SiH3])COC

| product | barrier (kcal/mol) | reaction energy (kcal/mol) | kind |
|---|---|---|---|
| COC[O+](COC)[SiH2]C | 40 ± 1 | -44 ± 1 |  |
| CO/C=[O+]\COC.C[SiH3] | 60 ± 1 | -16 ± 1 |  |
| C=O.C[O+](C)COC[SiH3] | 63 ± 1 | 12 ± 1 | loss of formaldehyde |
| C.COC[O+]1CO[SiH2]C1 | 76 ± 1 | -31 ± 1 | loss of methane |

---

From CSC1=COC(=O)CS1

| product | barrier (kcal/mol) | reaction energy (kcal/mol) | kind |
|---|---|---|---|
| C=C=O.CSC(=S)C=O | 56 ± 1 | 38 ± 1 | retro-[4+2] cycloaddition |
| CSC1=COC(O)=CS1 | 69 ± 1 | 22 ± 1 | [1,3] hydrogen shift |
| CSC(C=O)SC=C=O | 72 ± 1 | 23 ± 1 |  |
| C[S-].O=C1C[S+]=C=CO1 | 88 ± 2 | 87 ± 2 | dissociation |